Lowest calculated barriers found (electronic energies, gas phase; products apart; closed-shell steps only; machine-learned potential, ±0.7 kcal/mol)

reaction, barrier, reaction energy (kcal/mol)
COCC[C@]1(Cl)C[C@H]1N -> C=C(C=N)CCOC.Cl | 29.6 | +2.4
COCC[C@]1(Cl)C[C@H]1N -> COCCC1=CC1N.Cl | 72.6 | +39.7
COCC[C@]1(Cl)C[C@H]1N -> COCCC(Cl)CC=N | 88.3 | -11.9
CC(C)(O)C(C)(CCl)ON -> C/C(=C\Cl)C(C)(C)O.NO | 67.0 | +19.6
CC(C)(O)C(C)(CCl)ON -> C/C(=C/Cl)C(C)(C)O.NO | 70.2 | +22.1
CC(C)(O)C(C)(CCl)ON -> C=C(C)C(C)(CCl)ON.O | 71.9 | +17.5
CC(C)(O)C(C)(CCl)ON -> C.CC(=O)C(C)(CCl)ON | 93.1 | +11.7
CC(C)(O)C(C)(CCl)ON -> CC(C)=O.CC(CCl)ON | 93.7 | +12.1